Isomers by computed energy, kJ/mol (gas phase, no zero-point energy; best shapes found; machine-learned potential, ±3 kJ/mol)

| isomer | energy |
|---|---|
| CC1=CC(Cl)CN1CO | 0 |
| C/C(=C/CCl)C/N=C/O | 24 |
| C=NC(C)(/C=C/Cl)CO | 86 |
| CC1(/C=C/Cl)CN1CO | 132 |

| isomer | energy |
|---|---|
| N=C(F)CC1OCC1=O | 0 |
| OCC1C=CC(F)=NO1 | 111 |
| C=CO/N=C(/F)CC=O | 151 |
| FC1=NO[C@H]2CO[C@H]2C1 | 152 |
| O/N=C(/F)CC1C=CO1 | 210 |

| isomer | energy |
|---|---|
| PC1CCNCC1 | 0 |
| C[C@H]1NCC[C@@H]1P | 10 |
| C/C=N/CCCP | 47 |
| C=N[C@H](C)[C@H](C)P | 61 |
| C/C=N\CCCP | 62 |
| C=CC(P)CCN | 69 |
| CCNCCC=P | 83 |
| C[C@H]1[NH2+]C[CH-][C@@H]1P | 296 |

| isomer | energy |
|---|---|
| C/N=C(\F)CNC | 0 |
| C/N=C(/CF)NC | 11 |
| CNC1(F)CN1C | 76 |
| [CH2-]/[N+](C)=C(/F)NC | 201 |

| isomer | energy |
|---|---|
| N=C/C=C\NC=O | 0 |
| O=C/N=C/C1CN1 | 135 |
| C=[NH+]/C=C\N=C/[O-] | 142 |

| isomer | energy |
|---|---|
| C=C(N)C(C)CC(=S)NC | 0 |
| C=C(N)C(C)C/C(S)=C\N | 46 |
| C[C@@H]1C[C@@]2(CN2)S[C@]1(C)N | 48 |
| C=C(N)C(C)CC(=S)CN | 58 |
| C=C(N)C(C)C/C(S)=N\C | 65 |
| C[C@@H]1C[C@]2(S)CN2[C@]1(C)N | 74 |
| C=C(N)[C@H](C)C[C@]1(S)CN1 | 103 |